Computed reactions, easiest found (gas phase, electronic energies; reactants and products apart; from a machine-learned potential, ±0.7 kcal/mol)

{"reactant": "C=COC.NC(=O)CCBr", "reactions_kcal_mol": [{"product": "COC(C)OC(=N)CCBr", "reaction_energy": -8.3, "barrier": 32.7, "type": "addition"}, {"product": "C=CO.COC(=N)CCBr", "reaction_energy": 12.8, "barrier": 73.6}, {"product": "CO[C@@H](C)[C@H](Br)CC(N)=O", "reaction_energy": -23.1, "barrier": 79.0, "type": "addition"}]}